Computed reactions and their energies (electronic energies, gas phase; reactants and products apart; machine-learned potential, ±0.03 eV)

CCNC(=S)[C:1](C)([OH:2])[PH:3]C>>CCNC(=S)[C:1](C)=[O:2].C[PH2:3]
broken C1–P3, O2–H4; formed P3–H4
ΔE = 0.59 eV

CC[NH:1]C(C(C)(O)PC)=[S:2]>>CC/[N:1]=C(\C(C)(O)PC)[SH:2]
broken N1–H3; formed S2–H3
ΔE = 1.01 eV

CCNC(=S)[C:1](C)([OH:2])[PH:3]C>>CCNC(=S)/[C:1](C)=[P:3]/C.[OH2:2]
broken C1–O2, P3–H4; formed O2–H4
ΔE = 0.59 eV

CCNC(=S)[C:1](PC)([CH3:2])[OH:3]>>CCNC(=S)[C:1](PC)=[CH2:2].[OH2:3]
broken C1–O3, C2–H4; formed O3–H4
ΔE = 0.72 eV

CCNC(=S)[C:1](PC)([CH3:2])[OH:3]>>CCNC(=S)[C:1](PC)=[O:3].[CH4:2]
broken C1–C2, O3–H4; formed C2–H4
ΔE = 0.51 eV

C(/C=[C:3]1/CS1)=[O:2].SC1SC[NH:1]1>>S[C@H]1SC[N:1]1[C@@:3]1(/C=C\[OH:2])CS1
broken N1–H4; formed N1–C3, H4–O2
ΔE = -1.17 eV

C1NC([SH:1])S1.O=C/[CH:2]=[C:3]1/CS1>>O=C[CH2:2][C@:3]1([S:1][C@@H]2NCS2)CS1
broken S1–H4; formed S1–C3, H4–C2
ΔE = -1.09 eV

C(/C=[C:3]1/CS1)=[O:2].SC1N[CH2:1]S1>>S[C@@H]1N[C@H:1]([C@@:3]2(/C=C\[OH:2])CS2)S1
broken C1–H4; formed C1–C3, H4–O2
ΔE = -1.15 eV

C/[CH:3]=[CH:4]/CS.N[CH:1]1CC[CH:2]=N1>>C[C@@H:3]([C@@H:2]1CC[C:1](N)=N1)[CH2:4]CS
broken C1–H5; formed C2–C3, H5–C4
ΔE = -1.46 eV

C/[CH:2]=[CH:3]/CS.C1=NC([NH2:1])CC1>>C[CH2:2][C@@H:3](CS)[NH:1][C@@H]1CCC=N1
broken N1–H4; formed N1–C3, H4–C2
ΔE = -0.68 eV